Nc1ccc(CCl)cc1 with 8 partners: lowest calculated barriers found (gas phase, no zero-point energy; relative to separate molecules; machine-learned potential, ±0.8 kcal/mol)

| partner | products | barrier (kcal/mol) | reaction energy (kcal/mol) |
|---|---|---|---|
| phosphaethene | N[C@@]12C=C[C@@](CCl)(C=C1)PC2 | 18.1 | -3.5 |
| nitrone | CN1C[C@]2(CCl)C=CC(N)=C[C@@H]2O1 | 26.9 | +0.1 |
| hydrogen bromide | N[C@@]1(Br)C=C[C@@H](CCl)C=C1 | 22.3 | +15.1 |
| isoprene | CC1=CC[C@H]2C(N)=CC=C(CCl)[C@H]2C1 | 37.4 | -13.4 |
| 2-methoxybutadiene | C=C[C@]1(OC)C[C@@]2(CCl)C=C[C@]1(N)C=C2 | 35.4 | +11.9 |
| methanethiol | CS[C@@]1(N)C=C[C@H](CCl)C=C1 | 42.5 | +15.6 |
| hydroxyborane | N[C@@H]1C=C[C@](BO)(CCl)C=C1 | 39.4 | +6.1 |
| formonitrile oxide | N=C1C=CC(CCl)=CC1/C=N\O | 17.0 | -6.5 |